Computed reactant, transition state and product (electronic energies, gas phase; ±0.6 kcal/mol)

C[C@@]12CCC[C@]1(Br)C2=O → CC1=C(C(=O)Br)CCC1

Reactant (Å):
C -1.90 0.61 0.59
C -0.49 0.53 0.07
C 0.66 0.33 1.07
C 1.33 -0.98 0.65
C 1.27 -0.98 -0.88
C -0.08 -0.33 -1.19
Br -1.35 -1.36 -2.18
C -0.16 1.14 -1.23
O -0.14 2.12 -1.91
H -2.12 -0.27 1.20
H -2.02 1.50 1.20
H -2.62 0.65 -0.23
H 1.36 1.17 1.03
H 0.26 0.29 2.08
H 2.35 -1.07 1.03
H 0.75 -1.82 1.03
H 1.32 -1.98 -1.31
H 2.08 -0.39 -1.31

Transition state (Å), 19.8 kcal/mol above it:
C -1.75 1.04 0.53
C -0.43 0.43 0.21
C 0.55 0.01 1.28
C 1.34 -1.14 0.63
C 1.30 -0.83 -0.87
C -0.12 -0.26 -1.03
Br -1.39 -1.92 -1.78
C -0.21 0.96 -1.67
O -0.36 1.88 -2.35
H -2.37 0.29 1.03
H -1.64 1.89 1.19
H -2.29 1.36 -0.36
H 1.19 0.84 1.56
H 0.02 -0.31 2.18
H 2.35 -1.22 1.01
H 0.82 -2.08 0.81
H 1.44 -1.70 -1.50
H 2.05 -0.07 -1.13

Product (Å), at -35.6 kcal/mol:
C -1.42 1.44 0.71
C -0.38 0.43 0.36
C 0.69 0.07 1.35
C 1.31 -1.21 0.75
C 1.06 -1.08 -0.76
C -0.18 -0.22 -0.81
Br -0.09 -0.55 -3.66
C -1.01 -0.02 -1.99
O -2.11 0.42 -2.07
H -2.06 1.05 1.49
H -0.94 2.33 1.11
H -2.04 1.71 -0.14
H 1.42 0.88 1.39
H 0.30 -0.06 2.35
H 2.36 -1.33 1.00
H 0.76 -2.07 1.13
H 0.93 -2.05 -1.24
H 1.89 -0.58 -1.26

Bond lengths, start to saddle to product (Å; atoms in order): C2–C8 1.47, 1.97, 2.47; C6–Br7 1.91, 2.22, 2.88; Br7–C8 2.92, 3.11, 1.98


CN(C)C1COC(=O)C1 → CNC.O=C1C=CCO1 (loss of dimethylamine)

Reactant (Å):
C -0.33 -1.49 -0.36
O 0.71 -1.53 -1.35
C 0.67 -0.42 -2.13
O 1.43 -0.25 -3.03
C -0.45 0.48 -1.66
C -0.79 -0.02 -0.26
N -0.14 0.77 0.77
C -0.60 0.40 2.09
C 1.32 0.74 0.71
H 0.08 -1.88 0.56
H -1.15 -2.14 -0.69
H -1.29 0.34 -2.34
H -0.16 1.52 -1.69
H -1.86 0.02 -0.07
H -0.18 1.09 2.82
H -0.31 -0.62 2.39
H -1.69 0.48 2.14
H 1.70 1.43 1.46
H 1.74 -0.25 0.92
H 1.67 1.08 -0.26

Transition state (Å), 53.3 kcal/mol above it:
C 0.11 -1.64 -0.66
O 0.98 -1.27 -1.72
C 0.44 -0.17 -2.40
O 0.89 0.14 -3.47
C -0.58 0.44 -1.56
C -0.69 -0.40 -0.32
N -0.00 0.58 0.67
C -0.88 1.02 1.76
C 1.34 0.22 1.13
H 0.71 -2.04 0.16
H -0.58 -2.42 -1.00
H -1.45 0.86 -2.05
H 0.01 1.23 -0.38
H -1.68 -0.62 0.07
H -0.40 1.83 2.30
H -1.07 0.19 2.45
H -1.82 1.37 1.34
H 1.77 1.08 1.64
H 1.31 -0.62 1.82
H 1.95 -0.03 0.26

Product (Å), at +12.4 kcal/mol:
C -0.69 -2.07 -0.52
O 0.45 -1.56 -1.21
C 0.08 -0.49 -1.96
O 0.87 0.20 -2.54
C -1.40 -0.37 -1.89
C -1.85 -1.30 -1.05
N 0.48 0.94 0.70
C -0.01 1.63 1.88
C 1.88 0.57 0.83
H -0.55 -1.89 0.55
H -0.76 -3.14 -0.71
H -1.94 0.38 -2.44
H 0.39 1.56 -0.10
H -2.87 -1.47 -0.75
H 0.61 2.50 2.16
H -0.01 0.94 2.73
H -1.03 1.97 1.72
H 2.53 1.41 1.10
H 1.97 -0.19 1.61
H 2.23 0.13 -0.10

Changing bonds at start, saddle and product (Å; atoms numbered as listed): C5–H13 1.09, 1.54, 3.18; C6–N7 1.46, 1.55, 3.67; N7–H13 2.57, 1.24, 1.01


COCC(C)CCCO → C=O.CC(C)CCCO (loss of formaldehyde)

Reactant (Å):
C -1.75 0.54 2.56
O -0.60 0.21 1.81
C -0.82 -0.93 1.01
C 0.45 -1.25 0.23
C 1.55 -1.72 1.17
C 0.92 -0.06 -0.61
C -0.12 0.46 -1.59
C 0.44 1.53 -2.49
O -0.59 1.98 -3.35
H -1.51 1.42 3.15
H -2.03 -0.28 3.23
H -2.60 0.76 1.90
H -1.09 -1.79 1.64
H -1.66 -0.75 0.33
H 0.19 -2.06 -0.45
H 1.80 -0.93 1.88
H 1.25 -2.60 1.73
H 2.45 -1.97 0.61
H 1.81 -0.36 -1.16
H 1.22 0.75 0.07
H -0.50 -0.35 -2.21
H -0.98 0.89 -1.05
H 0.82 2.37 -1.88
H 1.28 1.13 -3.06
H -0.25 2.67 -3.91

Transition state (Å), 88.8 kcal/mol above it:
C -2.33 0.24 2.90
O -1.13 0.55 3.37
C -0.37 -0.62 1.20
C 0.53 -1.17 0.15
C 1.69 -1.93 0.80
C 1.03 -0.09 -0.81
C -0.06 0.48 -1.71
C 0.45 1.62 -2.56
O -0.60 2.03 -3.42
H -2.97 1.10 2.64
H -2.87 -0.52 3.49
H -2.16 -0.28 1.87
H -0.57 -1.21 2.08
H -0.57 0.44 1.25
H -0.05 -1.90 -0.43
H 2.31 -1.24 1.37
H 1.32 -2.70 1.48
H 2.30 -2.40 0.04
H 1.82 -0.51 -1.43
H 1.49 0.71 -0.22
H -0.45 -0.30 -2.37
H -0.90 0.84 -1.11
H 0.76 2.45 -1.91
H 1.32 1.29 -3.13
H -0.29 2.76 -3.95

Product (Å), at +7.8 kcal/mol:
C -2.38 0.94 3.34
O -1.62 1.41 4.13
C -0.40 -0.73 1.23
C 0.54 -1.27 0.15
C 1.77 -1.90 0.79
C 0.95 -0.18 -0.83
C -0.19 0.39 -1.66
C 0.28 1.42 -2.65
O -0.85 1.88 -3.38
H -2.77 1.52 2.49
H -2.74 -0.10 3.41
H -1.33 -0.35 0.81
H -0.65 -1.52 1.95
H 0.08 0.08 1.78
H 0.01 -2.04 -0.41
H 2.33 -1.15 1.35
H 1.49 -2.69 1.49
H 2.43 -2.33 0.04
H 1.71 -0.58 -1.51
H 1.44 0.63 -0.27
H -0.70 -0.41 -2.20
H -0.94 0.86 -1.02
H 0.77 2.25 -2.13
H 1.02 0.98 -3.33
H -0.55 2.54 -4.02

Bond lengths, start to saddle to product (Å; atoms in order): C1–H12 1.09, 1.16, 3.03; O2–C3 1.41, 2.58, 3.81; C3–H12 2.61, 1.94, 1.09